Computed reactions, easiest found (electronic energies, gas phase; products apart; machine-learned potential)

{"reactant": "C[C@@H]1O[Si@@H]1O", "reactions_kcal_mol": [{"product": "C=C[SiH](O)O", "barrier": 43, "reaction_energy": -31, "error": 1}, {"product": "C[C@@H]1[OH+][Si@@H]1[O-]", "barrier": 46, "reaction_energy": 29, "error": 1}, {"product": "CCO[SiH]=O", "barrier": 55, "reaction_energy": -6, "error": 1}, {"product": "CC1[OH+][Si-]1O", "barrier": 58, "reaction_energy": 28, "error": 1, "type": "[1,2] hydrogen shift"}, {"product": "CC1O[Si]1=O.[H][H]", "barrier": 65, "reaction_energy": 48, "error": 1, "type": "loss of hydrogen"}]}

---

{"reactant": "C[C@@H]1[C@@H]2SCC=CN12", "reactions_kcal_mol": [{"product": "C=C/C=N/C(C)C=S", "barrier": 29, "reaction_energy": 0, "error": 1}, {"product": "C=CC1N=CCCS1", "barrier": 33, "reaction_energy": -12, "error": 1}, {"product": "CCC1N=CC=CS1", "barrier": 48, "reaction_energy": -21, "error": 2}, {"product": "C[C@H]1[C@H]2[C@H]3CS[C@@H]1N23", "barrier": 65, "reaction_energy": 3, "error": 2}]}

---

{"reactant": "N=C=C=C=C(N)N", "reactions_kcal_mol": [{"product": "N=CC#CC(=N)N", "barrier": 33, "reaction_energy": -22, "error": 1, "type": "[1,5] hydrogen shift"}, {"product": "[NH-]C1=C=C1C(N)=[NH2+]", "barrier": 34, "reaction_energy": 27, "error": 1, "type": "ring closure (ring of 3)"}, {"product": "N=C=C=CC(=N)N", "barrier": 39, "reaction_energy": -19, "error": 1, "type": "[1,3] hydrogen shift"}, {"product": "N=C=C=C=C([NH-])[NH3+]", "barrier": 53, "reaction_energy": 42, "error": 1, "type": "[1,3] hydrogen shift"}]}